Retro-[2+1] cycloaddition, calculated barrier and reaction energy (electronic energies, gas phase; products apart)

barrier, reaction energy in kcal/mol
C#CC1(S)OC1=N | C#C[C]S.N=C=O | 23 ± 1 | 14 ± 1
NC1(SS)CC1=O | C=C(N)SS.[C-]#[O+] | 30 ± 1 | -20 ± 1
CC12CCN1C2=O | CC1=NCC1.[C-]#[O+] | 30 ± 1 | -19 ± 1
CC1(SN)CC1=O | C=C(C)SN.[C-]#[O+] | 38 ± 2 | -20 ± 1